Calculated reactions (electronic energies, gas phase; products apart; closed-shell steps only; from a machine-learned potential)

CC[O:1][C:2](C)(N)[NH:3]OC → CC[OH:1].CO/[N:3]=[C:2](\C)N (loss of ethanol): broken O1–C2, N3–H4; formed O1–H4; barrier 1.97 ± 0.03 eV; reaction energy +0.19 ± 0.03 eV

CC[O:1][C:2](C)(NOC)[NH2:3] → CC[OH:1].CON[C:2](C)=[NH:3] (loss of ethanol): broken O1–C2, N3–H4; formed O1–H4; barrier 2.38 ± 0.03 eV; reaction energy +0.50 ± 0.03 eV

C[CH2:1][O:2][C:3](C)(N)[NH:4][O:5]C → C[C:3](N)=[NH:4].C[CH:1]=[O:2].C[OH:5] (fragmentation): broken C1–H6, O2–C3, N4–O5; formed O5–H6; barrier 2.98 ± 0.09 eV; reaction energy -0.84 ± 0.03 eV